Calculated reactions, lowest barriers found (electronic energies, gas phase; products apart; ±3 kJ/mol)

Reactions of CC(=O)CCC(O)(O)N(C)C
→ CC(=O)CCC(=O)O.CNC: barrier 140 kJ/mol   energy change -4 kJ/mol  (loss of dimethylamine)
→ C=C(O)CCC(O)(O)N(C)C: barrier 303 kJ/mol   energy change 57 kJ/mol  ([1,3] hydrogen shift)
→ CCC(O)(OC(C)=O)N(C)C: barrier 355 kJ/mol   energy change -36 kJ/mol
→ C=C=O.CCC(O)(O)N(C)C: barrier 402 kJ/mol   energy change 122 kJ/mol  (loss of ketene)